Lowest calculated barriers found (gas phase, no zero-point energy; reactants and products apart; closed-shell steps only; from a machine-learned potential, ±0.6 kcal/mol)

From C=[N+](C)[O-].FC1=CCC1

| product | reaction energy (kcal/mol) | barrier (kcal/mol) |
|---|---|---|
| CN1C[C@@H]2CC[C@]2(F)O1 | -44 | 13 |

---

From CS/N=C(\C)N([SiH3])C/C=C/Cl

| product | reaction energy (kcal/mol) | barrier (kcal/mol) |
|---|---|---|
| C=C1N([SiH3])CC(CCl)N1SC | -6 | 58 |
| C=S.CC(=N)N([SiH3])C/C=C/Cl | 17 | 59 |
| C#CCN([SiH3])/C(C)=N/SC.Cl | 30 | 76 |
| C=CC(C)Cl.CSN=C=N[SiH3] | 14 | 103 |

---

From C=CC(F)[Si](C)(C)N

| product | reaction energy (kcal/mol) | barrier (kcal/mol) |
|---|---|---|
| C=C[C@@H](C)[Si@](C)(N)F | -50 | 42 |
| C[Si](C)(N)C/C=C/F | -4 | 46 |
| C/C=C\F.C[Si](C)=N | 46 | 54 |
| C=C=C[Si](C)(C)N.F | 16 | 66 |
| C=CCF.C[Si](C)=N | 49 | 83 |

---

From CC(C)C(C)(F)C(C)C

| product | reaction energy (kcal/mol) | barrier (kcal/mol) |
|---|---|---|
| C=C(C(C)C)C(C)C.F | 17 | 59 |
| CC(C)=C(C)C(C)C.F | 16 | 62 |
| CC(C)C(C)C(C)(C)F | 1 | 78 |
| C/C=C(\C)C(C)C.CF | 30 | 107 |

---

From O=C1[C@@H]2C[C@]12O.OC1=CCNO1

| product | reaction energy (kcal/mol) | barrier (kcal/mol) |
|---|---|---|
| O=CC1(O)CC1.Oc1ccno1 | -51 | 32 |

---

From C/C(N)=C1\CCC1O

| product | reaction energy (kcal/mol) | barrier (kcal/mol) |
|---|---|---|
| CC(=N)C1=CCC1.O | 12 | 43 |
| CC(=N)[C@@H]1CC[C@H]1O | -4 | 60 |
| CC/C(C=O)=C(\C)N | -23 | 76 |